Computed reactions, easiest found (electronic energies, gas phase; relative to separate molecules; products in contact)

Reactant: C=CC1=NNC1.SC1=CCCS1
Product: C1=C(SC/C=C2/CNN2)SCC1
Reaction energy: -13.7 ± 0.8 kcal/mol
Barrier: 16.2 ± 0.8 kcal/mol

Reactant: C=CC1=NNC1.SC1=CCCS1
Product: S[C@@]12SCC[C@@H]1CC=C1CNN12
Reaction energy: -28.4 ± 0.8 kcal/mol
Barrier: 19.6 ± 0.8 kcal/mol

Reactant: C=CC1=NNC1.SC1=CCCS1
Product: C[C@@H](C1=NNC1)[C@@H]1CCSC1=S
Reaction energy: -33.6 ± 0.8 kcal/mol
Barrier: 22.8 ± 0.8 kcal/mol

Reactant: C=CC1=NNC1.SC1=CCCS1
Product: C/C=C1/C[NH+]=N1.[S-]C1=CCCS1
Reaction energy: 25.0 ± 2.2 kcal/mol
Barrier: 28.9 ± 2.5 kcal/mol

Reactant: C=CC1=NNC1.SC1=CCCS1
Product: C1=C(SCCC2=NNC2)SCC1
Reaction energy: -21.6 ± 0.8 kcal/mol
Barrier: 50.6 ± 0.8 kcal/mol